COCCC(=O)F with 7 partners: lowest calculated barriers found (gas phase, no zero-point energy; reactants and products apart)

| partner | products | barrier (kcal/mol) | reaction energy (kcal/mol) |
|---|---|---|---|
| formic acid | COCCC(O)(F)OC=O | 14.1 ± 0.7 | -2.5 ± 0.7 |
| hydroxyborane | BF.COCCC(=O)O | 17.6 ± 0.6 | -5.8 ± 0.6 |
| hydrogen bromide | COCCC(=O)Br.F | 24.1 ± 0.6 | 1.9 ± 0.6 |
| vinyl alcohol | COCCC(O)(F)CC=O | 24.7 ± 0.7 | -13.8 ± 0.7 |
| hydrogen chloride | COCCC(=O)Cl.F | 28.2 ± 0.6 | 3.3 ± 0.6 |
| ozone | COCC(OOO)C(=O)F | 30.4 ± 2.1 | -41.5 ± 0.7 |
| hydrogen sulfide | COCCC(=O)S.F | 38.0 ± 0.6 | 0.8 ± 0.6 |